Lowest calculated barriers found (gas phase, no zero-point energy; products apart; closed-shell steps only)

reactant: COC[C@H](O)[C@@H](C)CCl
product: C=C(C)C(O)COC.Cl
reaction energy: 18.8 ± 0.6 kcal/mol
barrier: 60.0 ± 0.6 kcal/mol

reactant: COC[C@H](O)[C@@H](C)CCl
product: CC[C@@H](Cl)[C@@H](O)COC
reaction energy: 0.7 ± 0.6 kcal/mol
barrier: 63.4 ± 0.6 kcal/mol

reactant: COC[C@H](O)[C@@H](C)CCl
product: C=C(O)C(C)CCl.CO
reaction energy: 12.9 ± 0.6 kcal/mol
barrier: 76.2 ± 0.6 kcal/mol

reactant: COC[C@H](O)[C@@H](C)CCl
product: COC[C@H](O)C[C@@H](C)Cl
reaction energy: -0.7 ± 0.6 kcal/mol
barrier: 77.2 ± 0.6 kcal/mol

reactant: COC[C@H](O)[C@@H](C)CCl
product: CO/C=C/C(C)CCl.O
reaction energy: 11.8 ± 0.6 kcal/mol
barrier: 78.3 ± 0.6 kcal/mol

reactant: COC[C@H](O)[C@@H](C)CCl
product: CCCCl.COCC=O
reaction energy: 18.5 ± 0.6 kcal/mol
barrier: 93.2 ± 0.6 kcal/mol

reactant: COC[C@H](O)[C@@H](C)CCl
product: CC(C=O)CCl.COC
reaction energy: 18.3 ± 0.6 kcal/mol
barrier: 101.0 ± 0.6 kcal/mol

---

reactant: N=C(PNSN)C(=S)Br
product: N.N=C([PH]#[N+][S-])C(=S)Br
reaction energy: 33.7 ± 2.1 kcal/mol
barrier: 48.5 ± 0.6 kcal/mol

reactant: N=C(PNSN)C(=S)Br
product: N=C(PN)C(=S)Br.N=S
reaction energy: 34.8 ± 2.1 kcal/mol
barrier: 64.2 ± 0.6 kcal/mol

---

reactant: NCc1ccno1
product: N=C=CC(=O)CN
reaction energy: -4.8 ± 0.5 kcal/mol
barrier: 59.2 ± 0.5 kcal/mol

reactant: NCc1ccno1
product: C1=NOC2(C1)CN2
reaction energy: 30.8 ± 0.5 kcal/mol
barrier: 85.5 ± 0.5 kcal/mol

reactant: NCc1ccno1
product: N/C=C1\C=CNO1
reaction energy: 30.7 ± 0.5 kcal/mol
barrier: 94.2 ± 0.5 kcal/mol